Calculated barriers (gas phase, electronic energies; relative to separate molecules; closed-shell steps only; from a machine-learned potential)

C1O[C@@H]2S[C@H:1]12.C[C:2]#[C:3]C1C[NH:4]1>>C[CH:2]([C:1]12COC1S2)[C-:3]1C2C[NH+:4]21
broken C1-H5; formed C1-C2, H5-C2, C3-N4
activation energy 82 ± 2 kcal/mol

F[C@H]1[C@@:2]2(CPNC2=[CH2:1])[CH2:3]1>>FC1[C:2]2=C(NPC2)[CH2:1][CH2:3]1
broken C2-C3; formed C1-C3
activation energy 52 ± 2 kcal/mol

F[C@@H]1C[C@]12C[PH:2]NC2=[CH2:1]>>F[C@@H]1C[C@]12C[P-:2][NH+]=C2[CH3:1]
broken P2-H3; formed C1-H3
activation energy 60 ± 1 kcal/mol

C(=CC=[CH2:1])=N[NH2:2].S1C2[BH2-:3][S+:4]12>>S1C([BH2:3])[S:4]1.[C](/C=C\[CH3:1])N=[NH:2]
broken N2-H5, B3-S4; formed C1-H5
activation energy 52 ± 1 kcal/mol